[1,3] shift of a group, calculated (electronic energies, gas phase; closed-shell steps only; from a machine-learned potential)

reaction energy in kJ/mol
FC1=C2OCC1O2 | O=C1O[C@H]2C[C@@]12F | -427 ± 9
CO/C(SCCN)=C(\C)Cl | CC(C)(Cl)C(=O)SCCN | -140 ± 3
COC#C/C(=C/S)C(N)=O | CC(=C=O)/C(=C/S)C(N)=O | -152 ± 3
C=C=C1O[C@]1(C)[C@H](C)N | C=C1C(=O)[C@]1(C)[C@H](C)N | -47 ± 3
CC(=O)C(F)Cl | C/C(=C\F)OCl | 232 ± 2
BrC1=C=CCCCO1 | O=C(Br)C1=CCCC1 | -242 ± 2
O=C=NC1NCS1 | O=C1N=CNCS1 | -71 ± 2
CC(N)(Br)C(Cl)=C=O | C/C(Br)=C(/Cl)C(N)=O | -94 ± 2
C#COC/C(C)=C/CC | CC/C=C(\C)CC=C=O | -165 ± 2
OC12CC1=CNS2 | N=C[C@]12C[C@@]1(O)S2 | -56 ± 2
OC(S)C#CP | OC=C=C(P)S | 1 ± 2
CC1C=C(N)N(C)C1 | C/N=C(\N)[C@H]1C[C@@H]1C | 30 ± 2
O=[N+]([O-])C(F)Cl | [O-]/[N+](=C/F)OCl | 255 ± 2
C/C=N\C/C(=C/C)OCl | C/C=N\CC(=O)C(C)Cl | -231 ± 3
C=C1CC1=C=C=N | C=C1C(=C)C1=C=N | -30 ± 2
O=C[C@H]1C(=O)[C@@H]1CO | O=C1C=COC1CO | -138 ± 1
CC(=O)N1NC(=O)S1 | CC1=NNC(=O)SO1 | -12 ± 2
C[C@H]1[C@@H]2C=C(O)OC[C@@]1(C)O2 | C[C@H]1[C@@]2(O)C=CO[C@]1(C)CO2 | -78 ± 2
CS(=O)C(F)Cl | C[S+]([CH-]F)OCl | 279 ± 2